Calculated barriers for different R in [R]c1ccc[nH]1 with hydrogen sulfide (addition) (electronic energies, gas phase; relative to separate molecules; lowest routes found)

R = 4-methoxyphenyl: COc1ccc(-c2ccc[nH]2)cc1.S → COc1ccc(C2=CCC(S)N2)cc1

barrier, kcal/mol
CC(C)c1ccc[nH]1.S → CC(C)C1=CCC(S)N1: 41.5 ± 0.6
S.c1c[nH]c(C2CC2)c1 → SC1CC=C(C2CC2)N1: 42.4 ± 0.7
Cc1ccc(-c2ccc[nH]2)cc1.S → Cc1ccc(C2=CCC(S)N2)cc1: 43.5 ± 0.9
COc1ccc(-c2ccc[nH]2)cc1.S → COc1ccc(C2=CCC(S)N2)cc1: 44.1 ± 1.0
S.c1c[nH]c(-c2ccco2)c1 → SC1CC=C(c2ccco2)N1: 44.5 ± 0.8
Clc1ccc(-c2ccc[nH]2)cc1.S → SC1CC=C(c2ccc(Cl)cc2)N1: 45.6 ± 0.9
Clc1ccc[nH]1.S → SC1CC=C(Cl)N1: 45.6 ± 0.5
FC(F)c1ccc[nH]1.S → FC(F)C1=CCC(S)N1: 46.7 ± 0.6
CC(=O)c1ccc[nH]1.S → CC(=O)C1=CCC(S)N1: 47.0 ± 0.6
Brc1ccc[nH]1.S → SC1CC=C(Br)N1: 47.1 ± 0.6
FC(F)(F)Oc1ccc[nH]1.S → FC(F)(F)OC1=CCC(S)N1: 48.1 ± 0.8
N#Cc1ccc[nH]1.S → N#CC1=CCC(S)N1: 49.7 ± 0.6
O=Cc1ccc[nH]1.S → O=CC1=CCC(S)N1: 53.9 ± 0.6